Substituent effects on [R]C1CN1, computed (gas phase, no zero-point energy; closed-shell steps only; lowest routes found; machine-learned potential)

R = fluoro: FC1CN1 → C/N=C/F

barrier, kcal/mol
C#CCC1CN1 → C#CC/C=N/C: 66.3 ± 0.4
N#Cc1ccc(C2CN2)cc1 → C/N=C/c1ccc(C#N)cc1: 67.3 ± 0.8
NCC1CN1 → C/N=C/CN: 65.2 ± 0.3
C1CC1C1CN1 → C/N=C/C1CC1: 66.1 ± 0.4
C1CC(C2CN2)C1 → C/N=C/C1CCC1: 67.2 ± 0.5
ClC1CN1 → C/N=C/Cl: 60.9 ± 0.3
OCCC1CN1 → C/N=C/CCO: 67.8 ± 0.4
c1ccc(CC2CN2)cc1 → C/N=C/Cc1ccccc1: 66.7 ± 0.7
C=CC1CN1 → C=C/C=N/C: 66.8 ± 0.3
Cc1ccc(C2CN2)cc1 → C/N=C/c1ccc(C)cc1: 66.5 ± 0.7
COc1ccc(C2CN2)cc1 → C/N=C/c1ccc(OC)cc1: 66.4 ± 0.8
c1cc(C2CN2)ccn1 → C/N=C/c1ccncc1: 67.0 ± 0.6
CC1CN1 → C/C=N/C: 66.8 ± 0.3
CCC1CN1 → CC/C=N/C: 66.9 ± 0.3
FC1CN1 → C/N=C/F: 58.8 ± 0.3
COCC1CN1 → C/N=C/COC: 66.7 ± 0.4
BrC1CN1 → C/N=C/Br: 59.8 ± 0.3
CC(=O)OC1CN1 → C/N=C/OC(C)=O: 60.7 ± 0.5
FC(F)(F)OC1CN1 → C/N=C/OC(F)(F)F: 61.0 ± 0.6
CC(C)(C)C1CN1 → C/N=C/C(C)(C)C: 66.7 ± 0.5
COC1CN1 → C/N=C/OC: 62.0 ± 0.3
ClCC1CN1 → C/N=C/CCl: 66.3 ± 0.3
C=CCC1CN1 → C=CC/C=N/C: 66.6 ± 0.4
CC(=O)CC1CN1 → C/N=C/CC(C)=O: 67.3 ± 0.5
CP(C)C1CN1 → C/N=C/P(C)C: 67.7 ± 0.4
C1N[C@H]1[C@@H]1CO1 → C/N=C/C1CO1: 66.5 ± 0.4